Calculated barriers (electronic energies, gas phase; ±0.5 kcal/mol)

{
 "reactant": "BC(C)C(=O)OC",
 "reactions_kcal_mol": [
  {
   "product": "B/C(C)=C(\\O)OC",
   "barrier": 48,
   "type": "[1,3] hydrogen shift"
  },
  {
   "product": "CBCC(=O)OC",
   "barrier": 52
  },
  {
   "product": "BC(C)=C=O.CO",
   "barrier": 55,
   "type": "loss of methanol"
  }
 ]
}